Lowest calculated barriers found (gas phase, electronic energies; ±0.6 kcal/mol)

{
 "reactant": "NC#CC1=NCOB1",
 "reactions_kcal_mol": [
  {
   "product": "N=C=C=C1BOCN1",
   "barrier": 50,
   "reaction_energy": 6,
   "type": "[1,5] hydrogen shift"
  },
  {
   "product": "NC1=C=C=NCOB1",
   "barrier": 63,
   "reaction_energy": 28,
   "type": "[1,3] shift of a group"
  },
  {
   "product": "NC#CC1=NC=[O+][BH2-]1",
   "barrier": 73,
   "reaction_energy": 19,
   "type": "hydrogen shift"
  },
  {
   "product": "N=C=CC1=NCOB1",
   "barrier": 74,
   "reaction_energy": -14
  },
  {
   "product": "NC=C=C1BOC=N1",
   "barrier": 87,
   "reaction_energy": -5,
   "type": "[1,5] hydrogen shift"
  },
  {
   "product": "BOCN=C=C=C=N",
   "barrier": 92,
   "reaction_energy": 31
  },
  {
   "product": "C=N/C(=B/O)C#CN",
   "barrier": 101,
   "reaction_energy": 44
  }
 ]
}